Lowest calculated barriers found (gas phase, no zero-point energy; reactants and products apart; closed-shell steps only)

reactant: CCSC(C)(CC)CN(C)O
product: CCSC(C)(/C=N/C)CC.O
barrier: 2.55 ± 0.03 eV
reaction energy: -1.15 ± 0.03 eV

reactant: CCSC(C)(CC)CN(C)O
product: C=NCC(C)(CC)SCC.O
barrier: 2.78 ± 0.03 eV
reaction energy: -0.96 ± 0.03 eV


reactant: CN(N)C(=O)O.O=C1COOC1
product: CN(N)C(=O)OC1(O)COOC1
barrier: 0.31 ± 0.04 eV
reaction energy: -0.50 ± 0.04 eV

reactant: CN(N)C(=O)O.O=C1COOC1
product: COOCC(=O)OC(=O)N(C)N
barrier: 2.99 ± 0.04 eV
reaction energy: -0.25 ± 0.04 eV


reactant: OC=C=NC(O)=S
product: O/C=C1/N=C(O)S1
barrier: 0.76 ± 0.02 eV
reaction energy: -0.49 ± 0.02 eV

reactant: OC=C=NC(O)=S
product: N#CCO.O=C=S
barrier: 1.18 ± 0.02 eV
reaction energy: -1.80 ± 0.02 eV

reactant: OC=C=NC(O)=S
product: O=C(S)N=C=CO
barrier: 1.29 ± 0.02 eV
reaction energy: -0.16 ± 0.02 eV

reactant: OC=C=NC(O)=S
product: OC#C/N=C(/O)S
barrier: 1.46 ± 0.02 eV
reaction energy: +0.49 ± 0.02 eV

reactant: OC=C=NC(O)=S
product: N=C=CO.O=C=S
barrier: 1.57 ± 0.02 eV
reaction energy: -0.54 ± 0.02 eV


reactant: COC1OC1=O.O=NC#CF
product: O=C1O[C@@H]1OC[C@H](F)C#[N+][O-]
barrier: 0.76 ± 0.03 eV
reaction energy: -3.02 ± 0.03 eV


reactant: CC(=S)C(N)C#CN
product: Cc1sc(N)cc1N
barrier: 1.49 ± 0.02 eV
reaction energy: -2.26 ± 0.02 eV

reactant: CC(=S)C(N)C#CN
product: CC(=S)C([NH3+])C#C[NH-]
barrier: 1.97 ± 0.03 eV
reaction energy: +1.49 ± 0.02 eV

reactant: CC(=S)C(N)C#CN
product: C=C(S)C(N)C#CN
barrier: 2.72 ± 0.02 eV
reaction energy: +0.15 ± 0.02 eV

reactant: CC(=S)C(N)C#CN
product: CC=S.N=CC#CN
barrier: 3.11 ± 0.09 eV
reaction energy: +0.91 ± 0.02 eV

reactant: CC(=S)C(N)C#CN
product: CC(=S)C(N)C=C=N
barrier: 3.22 ± 0.02 eV
reaction energy: -0.56 ± 0.02 eV


reactant: O=CP(CO)C(=O)O
product: O/C=P\CO.O=C=O
barrier: 1.39 ± 0.02 eV
reaction energy: -0.14 ± 0.02 eV

reactant: O=CP(CO)C(=O)O
product: C=O.O=CP=C(O)O
barrier: 1.71 ± 0.02 eV
reaction energy: +1.13 ± 0.02 eV

reactant: O=CP(CO)C(=O)O
product: O=C=O.O=CPCO
barrier: 2.41 ± 0.02 eV
reaction energy: -0.12 ± 0.02 eV

reactant: O=CP(CO)C(=O)O
product: O=CP1COC1(O)O
barrier: 2.43 ± 0.03 eV
reaction energy: +0.96 ± 0.02 eV

reactant: O=CP(CO)C(=O)O
product: O=C1OC(O)P1CO
barrier: 2.65 ± 0.02 eV
reaction energy: +0.38 ± 0.02 eV


reactant: N=CCC/C=C\CF
product: C=CNC(C=C)CF
barrier: 1.87 ± 0.03 eV
reaction energy: +0.26 ± 0.02 eV

reactant: N=CCC/C=C\CF
product: F/C=C/C1CCCN1
barrier: 2.56 ± 0.03 eV
reaction energy: -0.30 ± 0.02 eV

reactant: N=CCC/C=C\CF
product: F/C=C\C1CCCN1
barrier: 2.69 ± 0.03 eV
reaction energy: -0.31 ± 0.02 eV

reactant: N=CCC/C=C\CF
product: C=C=CCF.C=CN
barrier: 3.17 ± 0.02 eV
reaction energy: +1.55 ± 0.02 eV

reactant: N=CCC/C=C\CF
product: C=C=N.C=CCCF
barrier: 3.27 ± 0.02 eV
reaction energy: +1.19 ± 0.02 eV

reactant: N=CCC/C=C\CF
product: C=C=CCCC=N.F
barrier: 3.29 ± 0.02 eV
reaction energy: +0.92 ± 0.02 eV

reactant: N=CCC/C=C\CF
product: FCC1C=CCCN1
barrier: 3.35 ± 0.03 eV
reaction energy: -0.52 ± 0.02 eV


reactant: C=CC(F)C=C(C)C
product: C=C(C)[C@@H]1[C@H](C)[C@@H]1F
barrier: 1.91 ± 0.02 eV
reaction energy: +0.42 ± 0.02 eV

reactant: C=CC(F)C=C(C)C
product: C=C=CC=C(C)C.F
barrier: 2.95 ± 0.02 eV
reaction energy: +0.84 ± 0.02 eV

reactant: C=CC(F)C=C(C)C
product: C=CC1(F)CC1(C)C
barrier: 3.19 ± 0.03 eV
reaction energy: +0.26 ± 0.02 eV

reactant: C=CC(F)C=C(C)C
product: CC1=C[C@@H](F)[C@@H](C)C1
barrier: 3.80 ± 0.03 eV
reaction energy: -0.93 ± 0.02 eV

reactant: C=CC(F)C=C(C)C
product: CC1(C)C=CC(F)C1
barrier: 4.38 ± 0.03 eV
reaction energy: -0.83 ± 0.02 eV